Easiest reactions found, calculated (gas phase, electronic energies; products apart; closed-shell steps only)

Start: C=C(C=C=O)CCNC

| product | barrier (kJ/mol) | reaction energy (kJ/mol) | kind |
|---|---|---|---|
| CN1CCC(C=C=O)C1 | 419 ± 3 | -36 ± 3 |  |


Start: C=CC1CC=C=NN1C

| product | barrier (kJ/mol) | reaction energy (kJ/mol) | kind |
|---|---|---|---|
| C=C/C=N/C.C=CC#N | 45 ± 3 | -180 ± 3 | retro-[4+2] cycloaddition |
| C=C/C=N\C.C=CC#N | 61 ± 3 | -165 ± 3 | retro-[4+2] cycloaddition |


Start: CCC(CCl)=C(C)C

| product | barrier (kJ/mol) | reaction energy (kJ/mol) | kind |
|---|---|---|---|
| C=C(C)C(=C)CC.Cl | 178 ± 2 | 64 ± 2 | loss of hydrogen chloride |
| C=C(CC)C(C)(C)Cl | 193 ± 2 | -6 ± 2 | [1,3] shift of a group |
| CC(C)C1(CCl)CC1 | 346 ± 9 | 31 ± 2 |  |